Easiest reactions found, calculated (gas phase, electronic energies; relative to separate molecules; ±0.8 kcal/mol)

{"reactant": "C=COBOC.OC(O)=CF", "reactions_kcal_mol": [{"product": "COBO[C@H](C)[C@H](F)C(=O)O", "barrier": 18, "reaction_energy": -53, "type": "addition"}, {"product": "C/C=[O+]/[BH-](OC)C(F)C(=O)O", "barrier": 20, "reaction_energy": -17, "type": "addition"}, {"product": "COBC(F)C(O)(O)CC=O", "barrier": 31, "reaction_energy": -7}]}